Calculated reactions (gas phase, no zero-point energy; reactants and products apart; machine-learned potential, ±0.7 kcal/mol)

C1CC([C:1]#[N:2])C1.[BrH:3]>>C1CC([C:1](=[NH:2])[Br:3])C1
broken Br3–H4; formed C1–Br3, N2–H4
Ea = 27 kcal/mol, energy change -6 kcal/mol

---

CC[C@@H]([C@@H](F)[N:2]=[CH2:1])[C@@H](C)[OH:3]>>CC[C@H]1[C@@H](F)[NH:2][CH2:1][O:3][C@@H]1C
broken O3–H4; formed C1–O3, N2–H4
Ea = 53 kcal/mol, energy change -12 kcal/mol

C=N[C@H](F)[C@H:1](CC)[C@@H:2](C)[OH:3]>>C=NC(F)[CH2:1]CC.C[CH:2]=[O:3]
broken C1–C2, O3–H4; formed C1–H4
Ea = 93 kcal/mol, energy change 13 kcal/mol